Calculated relative energies of isomers, kcal/mol (gas phase, electronic energies; best shapes found; from a machine-learned potential)

CN(O)C1(C=O)CP1 < CN(O)C1(O)C=PC1 < CN(O)C1=CPC1O < CN(O)C12CP1CO2 < CN(O)[C@@]12CP[C@@H]1O2
0.0, 3.8 ± 0.6, 8.3 ± 0.6, 14.4 ± 0.6, 21.0 ± 0.6

C[C@@]1(O)C=CC[C@H]1O < C/C(O)=C/CCC=O < CC(=O)/C=C\CCO < C=CCC(C)(O)C=O < C[C@@]12O[C@@H]1CC[C@H]2O
0.0, 4.8 ± 0.3, 5.6 ± 0.3, 6.9 ± 0.3, 8.1 ± 0.3

C[C@@H](Cl)[C@@H](CO)CC(N)=S < C[C@@H](Cl)[C@H]1CO[C@](N)(S)C1 < C[C@@H](Cl)[C@@H](CO)CC(=N)S
0.0, 7.4 ± 0.7, 12.9 ± 0.7

CNCC(S)C(=O)C(=O)O < CNC[C@@H]1S[C@@]1(O)C(=O)O < CNCC1SC(O)(O)C1=O < CNC[C@@H](S)[C@@]1(O)OC1=O
0.0, 3.3 ± 0.7, 17.3 ± 0.7, 24.9 ± 0.7